Calculated reactions, lowest barriers found (gas phase, no zero-point energy; reactants and products apart; closed-shell steps only; machine-learned potential)

reaction, barrier, reaction energy (kcal/mol)
C=CC(C)Cl.CCO>>CCOCCC(C)Cl  52 ± 1  -17 ± 1
C=CC(C)Cl.CCO>>CCO[C@@H](C)[C@@H](C)Cl  53 ± 1  -19 ± 1
C=C(F)N(/N=C/C)PC>>CC#N.CP/N=C(/C)F  28 ± 1  -33 ± 1
C=C(F)N(/N=C/C)PC>>C=C(F)N(/[NH+]=C/C)[P-]C  44 ± 1  40 ± 1
C=C(F)N(/N=C/C)PC>>C#CN(/N=C/C)PC.F  55 ± 1  30 ± 1
C=C(F)N(/N=C/C)PC>>C=C(F)NPC.CC#N  64 ± 1  -21 ± 1
C=C(F)N(/N=C/C)PC>>C=CNN(PC)C(=C)F  68 ± 1  10 ± 1
CC(=O)[C@@H]1S[C@@H]1C>>C/C=C(/S)C(C)=O  57 ± 2  2 ± 1
CCO/C=C(\C)[SiH2]P>>C=C.CC(C=O)[SiH2]P  50 ± 1  13 ± 1